Calculated reactions, lowest barriers found (electronic energies, gas phase; products apart; closed-shell steps only; from a machine-learned potential, ±0.6 kcal/mol)

C=C1N=C(C(=C)C)CO1
→ C=C=NC(C=O)C(=C)C: barrier 67 kcal/mol; energy change 27 kcal/mol
→ C=C(C)c1coc(C)n1: barrier 74 kcal/mol; energy change -17 kcal/mol
→ CC1=C2COC(=N2)CC1: barrier 84 kcal/mol; energy change 68 kcal/mol
→ C=C(C)C(=C)COC#N: barrier 105 kcal/mol; energy change 19 kcal/mol

CNC/C(C)=C(/O)Br
→ Br.CNCC(C)=C=O: barrier 41 kcal/mol; energy change 12 kcal/mol
→ C/C(=C\O)CNCBr: barrier 47 kcal/mol; energy change -6 kcal/mol
→ C=C(C)C(=O)Br.CN: barrier 53 kcal/mol; energy change -2 kcal/mol
→ C=C(C)C(O)Br.C=N: barrier 56 kcal/mol; energy change 14 kcal/mol
→ CNCC(C)C(=O)Br: barrier 64 kcal/mol; energy change -19 kcal/mol
→ C/C=C(\O)Br.C=NC: barrier 102 kcal/mol; energy change 20 kcal/mol

C[C@H]1O/C1=N\[C@@H](O)F
→ C[C@H]1C(=O)N1[C@@H](O)F: barrier 30 kcal/mol; energy change -3 kcal/mol
→ CC=O.[C-]#[N+]C(O)F: barrier 32 kcal/mol; energy change 9 kcal/mol
→ CC1O/C1=N\C=O.F: barrier 45 kcal/mol; energy change 10 kcal/mol
→ C=C/C(O)=N/C(O)F: barrier 47 kcal/mol; energy change -25 kcal/mol

CCOC(C)(N)SN
→ CC(=N)SN.CCO: barrier 51 kcal/mol; energy change 9 kcal/mol
→ C=C(N)SN.CCO: barrier 54 kcal/mol; energy change 18 kcal/mol
→ C=C.CC(N)(O)SN: barrier 72 kcal/mol; energy change 16 kcal/mol
→ C=C(OCC)SN.N: barrier 76 kcal/mol; energy change 20 kcal/mol

BCCP(C=O)CC
→ BOC1CCP1CC: barrier 18 kcal/mol; energy change -29 kcal/mol
→ BCC/P=C/O.C=C: barrier 57 kcal/mol; energy change 36 kcal/mol

NC#CBN(O)CBr
→ NC#CB/N=C\Br.O: barrier 71 kcal/mol; energy change -18 kcal/mol
→ N=C=CBN(O)CBr: barrier 75 kcal/mol; energy change -11 kcal/mol
→ NC#CB(O)NCBr: barrier 84 kcal/mol; energy change -81 kcal/mol